Calculated reaction path (gas phase, electronic energies; ±0.6 kcal/mol)

CC1(OCBr)CCC1 → C=C1CCC1.OCBr

19
reactant, positions in Å
C -1.689 -0.815 0.105
C -0.303 -0.275 -0.144
O 0.644 -0.954 0.707
C 0.660 -0.597 2.022
Br 2.141 0.657 2.468
C 0.292 -0.354 -1.559
C 0.948 1.024 -1.321
C -0.073 1.254 -0.187
H -2.015 -0.620 1.127
H -2.403 -0.346 -0.570
H -1.702 -1.892 -0.062
H 0.879 -1.461 2.635
H -0.235 -0.076 2.353
H -0.496 -0.302 -2.311
H 0.931 -1.213 -1.750
H 1.957 0.923 -0.929
H 0.946 1.730 -2.147
H -0.975 1.740 -0.559
H 0.257 1.754 0.721

19
transition state, 63.4 kcal/mol above the reactant
C -1.829 -0.821 -0.078
C -0.820 0.035 -0.541
O 0.587 -1.253 0.761
C 0.860 -0.921 2.004
Br 2.464 0.401 2.146
C 0.099 -0.035 -1.716
C 0.898 1.144 -1.107
C -0.263 1.351 -0.101
H -2.521 -0.428 0.655
H -2.224 -1.539 -0.785
H -0.894 -1.352 0.504
H 1.237 -1.724 2.637
H 0.101 -0.324 2.528
H -0.457 0.244 -2.617
H 0.595 -0.988 -1.877
H 1.794 0.804 -0.600
H 1.119 1.976 -1.768
H -0.956 2.142 -0.405
H -0.027 1.469 0.955

19
product, 14.1 kcal/mol relative to the reactant
C -1.862 -0.488 -0.207
C -0.935 0.328 -0.704
O 0.549 -2.087 1.093
C 0.807 -1.534 2.314
Br 2.132 -0.055 2.226
C 0.027 0.235 -1.872
C 0.848 1.378 -1.214
C -0.338 1.645 -0.248
H -2.415 -0.227 0.687
H -2.111 -1.419 -0.699
H -0.052 -1.504 0.606
H 1.276 -2.272 2.951
H -0.057 -1.075 2.786
H -0.441 0.541 -2.807
H 0.528 -0.719 -2.025
H 1.717 0.999 -0.684
H 1.144 2.198 -1.861
H -0.949 2.492 -0.559
H -0.103 1.742 0.810

Changing bonds at start, saddle and product (Å; atoms numbered as listed): C1-H11 1.09, 1.22, 2.23; C2-O3 1.44, 2.31, 3.36; O3-H11 2.64, 1.51, 0.97


C[C@@H](O)[C@@]1(C)C[C@@H]1O → C=C[C@@]1(C)C[C@@H]1O.O (loss of water)

20
reactant, positions in Å
C 0.714 2.021 0.000
C 1.128 0.542 -0.056
O 2.017 0.232 1.017
C -0.002 -0.471 -0.081
C 0.474 -1.893 -0.252
C -1.204 -0.237 0.814
C -1.322 -0.111 -0.681
O -1.978 -1.113 -1.404
H 1.142 2.577 -0.831
H -0.362 2.178 -0.020
H 1.098 2.461 0.918
H 1.733 0.373 -0.948
H 1.496 0.229 1.825
H 1.016 -1.998 -1.192
H -0.361 -2.587 -0.268
H 1.150 -2.160 0.557
H -1.258 0.664 1.408
H -1.651 -1.116 1.257
H -1.443 0.881 -1.096
H -2.922 -0.994 -1.278

20
transition state, 63.5 kcal/mol above the reactant
C 0.717 2.025 -0.084
C 0.948 0.644 -0.319
O 2.007 0.496 1.287
C -0.061 -0.421 -0.161
C 0.463 -1.832 -0.221
C -1.276 -0.144 0.700
C -1.403 -0.126 -0.789
O -2.029 -1.187 -1.443
H 1.291 2.727 -0.671
H -0.281 2.346 0.189
H 1.442 1.617 1.009
H 1.792 0.371 -0.939
H 1.549 0.010 1.985
H 1.008 -1.998 -1.150
H -0.350 -2.551 -0.178
H 1.147 -2.010 0.608
H -1.336 0.789 1.240
H -1.687 -1.008 1.203
H -1.502 0.837 -1.275
H -2.973 -1.108 -1.300

20
product, 6.8 kcal/mol relative to the reactant
C 0.758 2.043 -0.132
C 0.776 0.822 -0.671
O 2.309 0.129 2.257
C -0.176 -0.284 -0.404
C 0.455 -1.653 -0.348
C -1.395 -0.026 0.452
C -1.537 -0.156 -1.035
O -2.103 -1.311 -1.577
H 1.489 2.785 -0.417
H 0.015 2.339 0.598
H 1.902 0.615 1.534
H 1.552 0.587 -1.394
H 1.609 0.038 2.905
H 1.008 -1.854 -1.266
H -0.303 -2.425 -0.242
H 1.149 -1.714 0.490
H -1.544 0.945 0.902
H -1.736 -0.867 1.038
H -1.714 0.752 -1.602
H -3.046 -1.290 -1.400

Bond lengths, start to saddle to product (Å; atoms in order): C1-H11 1.09, 1.37, 2.47; C2-O3 1.43, 1.93, 3.38; O3-H11 2.41, 1.28, 0.96


CC#CCC1C/C1=C(\O)F → CC#CCC1CC1=C=O.F (loss of hydrogen fluoride)

19
reactant, positions in Å
C -2.197 2.978 0.242
C -1.532 1.761 0.696
C -0.979 0.753 1.059
C -0.261 -0.460 1.452
C 1.064 -0.589 0.731
C 1.644 -1.984 0.491
C 1.108 -1.172 -0.604
C 0.828 -1.071 -1.879
O 1.067 -2.003 -2.819
F 0.253 0.023 -2.402
H -3.264 2.939 0.453
H -1.785 3.854 0.739
H -2.069 3.105 -0.832
H -0.872 -1.336 1.227
H -0.089 -0.453 2.530
H 1.779 0.195 0.948
H 2.716 -2.107 0.567
H 1.058 -2.826 0.835
H 0.748 -1.662 -3.659

19
transition state, 46.2 kcal/mol above the reactant
C -2.799 2.315 0.403
C -1.613 1.548 0.770
C -0.637 0.907 1.072
C 0.565 0.145 1.404
C 1.475 -0.041 0.211
C 2.466 -1.182 0.211
C 1.275 -1.195 -0.673
C 0.614 -1.857 -1.552
O 0.379 -2.827 -2.312
F -0.841 -1.072 -2.128
H -3.074 3.005 1.198
H -3.643 1.653 0.218
H -2.617 2.893 -0.502
H 1.117 0.660 2.194
H 0.286 -0.837 1.794
H 1.792 0.873 -0.276
H 3.428 -1.030 -0.255
H 2.454 -1.855 1.059
H -0.577 -2.146 -2.594

19
product, -1.7 kcal/mol relative to the reactant
C -2.514 1.848 -0.344
C -1.311 1.356 0.320
C -0.330 0.930 0.878
C 0.855 0.314 1.474
C 1.917 0.032 0.433
C 2.625 -1.291 0.427
C 1.602 -0.987 -0.606
C 0.601 -1.370 -1.312
O -0.273 -1.666 -2.040
F -2.925 -1.435 -1.382
H -3.112 2.449 0.338
H -3.117 1.009 -0.689
H -2.255 2.463 -1.203
H 1.271 0.953 2.254
H 0.567 -0.627 1.946
H 2.475 0.890 0.077
H 3.651 -1.323 0.089
H 2.358 -2.006 1.194
H -2.039 -1.580 -1.615

Changing bonds at start, saddle and product (Å; atoms numbered as listed): C8-F10 1.34, 1.75, 3.53; O9-H19 0.96, 1.21, 1.82; F10-H19 2.16, 1.20, 0.93